Calculated reaction energies (gas phase, electronic energies; products apart; closed-shell steps only; machine-learned potential, ±0.6 kcal/mol)

From C=C(O)C(C)N(C)C
- CC(=O)C(C)N(C)C: reaction energy -8 kcal/mol  ([1,3] hydrogen shift)
- C=C(O)C([CH2-])[NH+](C)C: reaction energy 61 kcal/mol  ([1,3] hydrogen shift)
- C#CC(C)N(C)C.O: reaction energy 33 kcal/mol  (loss of water)
- CN(C)[C@H]1C[C@@]1(C)O: reaction energy 10 kcal/mol
- C=C=C(C)N(C)C.O: reaction energy 29 kcal/mol  (loss of water)
- C=C=O.CCN(C)C: reaction energy 20 kcal/mol  (loss of ketene)

* * *

From NC1CC=C1N=O
- C=C/C(=C/N)N=O: reaction energy -21 kcal/mol  (ring opening)
- N=CCC=C=NO: reaction energy -8 kcal/mol
- N[C@H]1C[C@H]1C#[N+][O-]: reaction energy -7 kcal/mol  ([1,2] shift of a group)
- NC1C=C/C1=N/O: reaction energy -13 kcal/mol  ([1,5] hydrogen shift)